Calculated relative energies of isomers, kcal/mol (gas phase, no zero-point energy; best shapes found; from a machine-learned potential)

isomer,energy
N#CCCC(=O)OC(=O)CCF,0
N#CC/C=C(\O)OC(=O)CCF,16 ± 1
N#CCCC(=O)O/C(O)=C/CF,16 ± 1
N=C=CCC(=O)OC(=O)CCF,27 ± 1

isomer,energy
C=CC(F)=C(C)C,0
CC1(C)CC=C1F,10 ± 1
CC(C)(F)C1=CC1,33 ± 1

isomer,energy
C=C(C)/C(=C/O)CC#N,0
C=C/C=C(\CO)CC#N,6 ± 1
N=C1CC(=C2CC2)CO1,21 ± 1
N#CCC(CO)=C1CC1,23 ± 1
N=C1CC1(CO)C1=CC1,76 ± 1

isomer,energy
N#CCSCC(N)=C=N,0
N=C1CSCC2=NC12N,8 ± 1
NC1=C(N)N=C=CSC1,11 ± 1
NC1=NC#CSCC1N,19 ± 1
C=C(N)C1(N)N=C1C=S,22 ± 1

isomer,energy
C[C@@H]1CC(=N)[C@@H](O)C1,0
CC(C)=C/C(N)=C/O,16 ± 1
C=C(C)C/C(N)=C/O,17 ± 1
C[C@@]12C[C@@H](O)[C@]1(N)C2,32 ± 1

isomer,energy
COC(=O)N=C=O,0
N=C1COC(=O)O1,3 ± 1
COC(=O)OC#N,27 ± 1
N#COC1(O)CO1,58 ± 1

isomer,energy
C=CC[NH+](C#N)[B-](F)(F)F,0
C=CCN=C=[NH+][B-](F)(F)F,1 ± 1
FCC1CN=C1NB(F)F,14 ± 1

isomer,energy
CC(=O)Oc1ccco1,0
C#CCC(=O)OC(C)=O,19 ± 1
C#C/C=C(/O)OC(C)=O,31 ± 1
C#CCC(=O)OC(=C)O,39 ± 1
CC1OC=C=CC(=O)O1,43 ± 1
CC(=O)OC1C=C=CO1,72 ± 1

isomer,energy
C=C(Cl)C(=N)N,0
N=C1CC1(N)Cl,31 ± 1
C=C1NC1(N)Cl,35 ± 1
C=C([NH-])C(=[NH2+])Cl,52 ± 2

isomer,energy
O=C1CNN=C1CCl,0
O=C1CNN/C1=C/Cl,21 ± 1
OC12CN1N/C2=C/Cl,57 ± 1